Calculated start, saddle point and product (electronic energies, gas phase; machine-learned potential, ±0.6 kcal/mol)

CC(=O)OC(Cl)CF → CC(=O)Cl.O=CCF

14
reactant, positions in Å
C -1.41 -1.79 -0.04
C -0.86 -0.54 -0.68
Cl -2.25 0.49 -1.14
F -0.37 -2.66 0.19
O -0.06 0.11 0.26
C 0.93 0.92 -0.25
C 1.68 1.57 0.86
O 1.11 1.05 -1.43
H -2.13 -2.27 -0.70
H -1.88 -1.54 0.91
H -0.30 -0.74 -1.59
H 2.53 2.11 0.45
H 2.02 0.82 1.57
H 1.02 2.25 1.38

14
transition state, 46.5 kcal/mol above the reactant
C -0.90 -2.17 0.01
C -0.06 -1.04 -0.51
Cl -1.62 0.77 -0.54
F -0.24 -3.34 -0.32
O 0.81 -0.50 0.20
C 0.74 1.30 -0.51
C 0.76 2.01 0.78
O 1.12 1.36 -1.59
H -1.88 -2.16 -0.46
H -0.98 -2.10 1.10
H -0.04 -0.90 -1.60
H 1.81 2.14 1.06
H 0.23 1.44 1.53
H 0.28 2.97 0.62

14
product, 17.4 kcal/mol relative to the reactant
C -0.66 -2.44 0.17
C 0.55 -1.55 0.03
Cl -1.70 1.14 -0.72
F -0.65 -3.40 -0.82
O 0.84 -0.73 0.86
C 0.04 1.64 -0.80
C 0.43 2.43 0.40
O 0.69 1.33 -1.73
H -1.56 -1.84 0.07
H -0.64 -2.93 1.15
H 1.13 -1.68 -0.90
H 1.46 2.77 0.28
H 0.34 1.78 1.27
H -0.25 3.27 0.52

Changing bonds at start, saddle and product (Å; atoms numbered as listed): C2–Cl3 1.78, 2.39, 3.58; O5–C6 1.37, 1.94, 3.01; Cl3–C6 3.32, 2.41, 1.81